Computed reactions, easiest found (gas phase, electronic energies; relative to separate molecules; ±1 kcal/mol)

{"reactant": "c1c[nH]c(C2CO2)c1.c1ccncc1", "reactions_kcal_mol": [{"product": "C1=C[C@@H]2N=C[C@H]1[C@H]1C=C([C@@H]3CO3)N[C@H]12", "reaction_energy": 16, "barrier": 42, "type": "[4+2] cycloaddition"}, {"product": "C1=CC[C@@H]([C@@H]2C=CN=C2[C@H]2CO2)N=C1", "reaction_energy": 22, "barrier": 62, "type": "addition"}]}